Loss of propene, calculated reaction energy and barrier (gas phase, no zero-point energy; products apart; closed-shell steps only; ±0.03 eV)

reaction energy, barrier in eV
CC(C)C/C=C/S | C=CC.C=CCS | 1.11 | 2.70
C/C=C/C(N)=N\C(C)C | C/C=C/C(=N)N.C=CC | 0.84 | 2.96
CC(C)C(F)=S | C=CC.FC=S | 1.37 | 3.50
C=C(C)C(S)(CC)C(=C)OC | C=C(OC)C(=S)CC.C=CC | 0.83 | 3.66
COC(=C=NSSC)C(C)C | C=CC.COC#CNSSC | 2.02 | 2.92
C=C(OC(C)C)SC | C=C(O)SC.C=CC | 0.82 | 2.73
C=C(OC(C)C)SC | C=CC.CSC(C)=O | -0.13 | 1.75
CC(C)C(C#CO)CCN | C=CC.NCCC=C=CO | 0.78 | 2.45
C=CCP(C)SCC | C=CC.C=PSCC | 1.17 | 1.96
C=CCC(C)(CN(C)C)SC | C=C(CN(C)C)SC.C=CC | 0.96 | 2.66
CCCN(C)SCCO | C=CC.CNSCCO | 0.84 | 3.40